Calculated relative energies of isomers, kJ/mol (gas phase, no zero-point energy; best shapes found; from a machine-learned potential, ±2 kJ/mol)

CC[C@@]1([C@H](C)OC)CS1 < CC/C(=C/S)C(C)OC < COC(C)C1(CS)CC1
0, 12, 46

OB1C=CCO1 < C=CCOB=O < C#CB(O)OC < O[BH-]1C=CC=[O+]1 < C#CCOBO < O[B-]1=CCC=[O+]1
0, 111, 122, 184, 189, 225

OC(O)C1NCCO1 < N[C@@H]1OCCO[C@@H]1O < C=COC(N)C(O)O < C=CO[C@H](O)[C@H](N)O < NC(C=O)OCCO < N=CC(O)OCCO < N/C=C(/O)OCCO < N/C(=C/O)OCCO
0, 5, 33, 49, 53, 54, 78, 86

C=C(F)/N=C(\Br)CC < CCC1(Br)CC(F)=N1 < C=C(F)N/C(Br)=C\C
0, 6, 31